Calculated reactions (electronic energies, gas phase; products apart; closed-shell steps only; ±0.8 kcal/mol)

CCC1C[CH2:2]OC(C(C)=N)=[CH:1]1>>CCC1C[CH:2]=[O+][C-](C(C)=N)[CH2:1]1
broken C2–H3; formed C1–H3
activation energy 59.5 kcal/mol, reaction energy 40.4 kcal/mol

CCC1C=C(C([CH3:1])=[NH:2])OCC1>>CCC1C=C(C(=[CH2:1])[NH2:2])OCC1
broken C1–H3; formed N2–H3
activation energy 66.9 kcal/mol, reaction energy 5.0 kcal/mol

CCC1[CH:1]=C(C(C)=N)[O:2][CH2:3][CH2:4]1>>CCC([CH2:1]C(C(C)=N)=[O:2])[CH:4]=[CH2:3]
broken O2–C3, C4–H5; formed C1–H5
activation energy 73.0 kcal/mol, reaction energy 6.5 kcal/mol

CCC1C=[C:1]([C:2](C)=[NH:3])OCC1>>CCC1C=[CH:1]OCC1.C[C:2]#[N:3]
broken C1–C2, N3–H4; formed C1–H4
activation energy 101.7 kcal/mol, reaction energy 10.9 kcal/mol

CCC1C=C([C:1]([CH3:2])=[NH:3])OCC1>>CCC1C=C([C:1]#[N:3])OCC1.[CH4:2]
broken C1–C2, N3–H4; formed C2–H4
activation energy 107.0 kcal/mol, reaction energy 9.7 kcal/mol